Loss of chloromethane, calculated reaction energy and barrier (gas phase, electronic energies; products apart; closed-shell steps only; machine-learned potential)

(reaction energy, barrier; kcal/mol)
CN1C(C)(C)CC1(C)Cl>>CC1=NC(C)(C)C1.CCl  17.9 ± 0.6  77.5 ± 0.7
CC/C=C(/C(N)=O)C(O)CCl>>CC/C=C(\C=O)C(N)=O.CCl  13.7 ± 0.8  97.2 ± 0.8
CO[C@]1(Cl)CP[C@@H](S)C1>>CCl.O=C1CPC(S)C1  2.9 ± 0.7  73.6 ± 0.6
COC(Cl)(N=O)N1CN1>>CCl.O=NC(=O)N1CN1  1.0 ± 2.1  76.7 ± 0.6